Isomers by computed energy, kJ/mol (gas phase, electronic energies; best shapes found)

isomer,energy
[SiH3]C1C=CCN1,0
NCC=C=C[SiH3],67 ± 2
NCCC1=C[SiH2]1,80 ± 2
C#CC([SiH3])CN,82 ± 2
[NH3+]CC#C[CH-][SiH3],296 ± 2

isomer,energy
CCP1NCS1,0
C=[NH+]P([S-])CC,28 ± 2
C/C=P/NCS,54 ± 2
CC/P=[NH+]/C[S-],154 ± 9

isomer,energy
CSC1CSC(=O)C1(C)C,0
CC1(C)[C@H]2CS[C@]1(O)CS2,24 ± 3
C=C(SC)C(C)(C)C(=O)S,97 ± 3
CSC(C=S)C(C)(C)C=O,132 ± 3
CS[C@H]1CS[C@]2(O)C[C@]12C,135 ± 3

isomer,energy
C=C=C1CCC1=S,0
CC#CCC=C=S,7 ± 2
C#CC1=C(S)CC1,15 ± 2
C=C=CCC=C=S,18 ± 2
C=C[C@]12C[C@H]1C2=S,26 ± 2
C=C=C1CC=C1S,31 ± 2
C=CC1=C(S)C=C1,100 ± 2

isomer,energy
CC(=O)C/C=C(/C)[SiH](C)Cl,0
C=C1CC[C@](C)([Si@H](C)Cl)O1,11 ± 3
C[C@H]1C=C[C@](C)([Si@@H](C)Cl)O1,18 ± 3

isomer,energy
O=C(O)/C([O-])=C/CCO,0
[O-]C(O)(O)OC1=CCC1,124 ± 2
C=CC(=C)C([O-])(O)OO,340 ± 2
[O-]C(O)(OO)C1=CCC1,381 ± 2